Computed reactant, transition state and product (electronic energies, gas phase; machine-learned potential, ±0.6 kcal/mol)

C=CC(C)(C)N(C)C → C=NC.CC=C(C)C

Reactant (Å):
C 1.0 -2.1 0.9
C 0.2 -1.4 0.0
C -0.4 -0.1 0.3
C -0.2 0.4 1.8
C -1.9 -0.2 0.1
N 0.1 1.0 -0.6
C 1.5 1.3 -0.4
C -0.1 0.7 -2.0
H 1.3 -3.1 0.6
H 1.2 -1.8 1.8
H -0.0 -1.8 -0.9
H -0.6 1.4 1.9
H -0.7 -0.3 2.4
H 0.9 0.4 2.0
H -2.4 -0.8 0.9
H -2.2 -0.6 -0.8
H -2.4 0.8 0.2
H 1.7 1.7 0.6
H 2.2 0.4 -0.5
H 1.8 2.0 -1.1
H 0.2 1.6 -2.6
H 0.5 -0.1 -2.4
H -1.1 0.5 -2.2

Transition state (Å), 44 kcal/mol above it:
C 1.4 -1.5 0.4
C 0.0 -1.4 0.1
C -0.6 -0.1 0.4
C -0.4 0.4 1.8
C -2.1 -0.0 0.1
N 0.2 0.8 -0.6
C 1.5 1.1 -0.3
C -0.0 0.6 -2.0
H 1.9 -2.4 -0.0
H 1.7 -1.4 1.5
H -0.3 -1.9 -0.8
H -0.7 1.5 1.9
H -1.0 -0.2 2.5
H 0.7 0.4 2.2
H -2.6 -0.5 0.9
H -2.3 -0.5 -0.8
H -2.4 1.0 0.0
H 1.7 1.5 0.7
H 1.9 -0.5 -0.0
H 2.1 1.4 -1.1
H 0.1 1.5 -2.5
H 0.7 -0.1 -2.4
H -1.0 0.3 -2.2

Product (Å), at 6 kcal/mol:
C 1.5 -2.0 0.4
C 0.1 -1.6 0.0
C -0.7 -0.7 0.7
C -0.4 -0.1 2.0
C -2.1 -0.4 0.2
N 0.2 2.1 -0.8
C 1.4 2.0 -0.3
C 0.0 1.5 -2.1
H 1.6 -3.0 0.5
H 1.8 -1.5 1.3
H -0.3 -2.0 -0.9
H -0.5 1.0 1.9
H -1.1 -0.3 2.8
H 0.6 -0.3 2.3
H -2.9 -0.7 1.0
H -2.3 -1.0 -0.7
H -2.2 0.7 0.0
H 1.5 2.5 0.6
H 2.2 -1.7 -0.4
H 2.2 1.6 -0.8
H -0.4 2.2 -2.8
H 1.0 1.1 -2.6
H -0.7 0.6 -2.1

Changing bonds at start, saddle and product (Å; atoms numbered as listed): C3-N6 1.49, 1.56, 3.35; C7-H19 1.10, 1.70, 3.79; C1-H19 3.11, 1.22, 1.09